Loss of hydrogen bromide: 10 computed examples (gas phase, no zero-point energy; products apart; closed-shell steps only; machine-learned potential)

(barrier, reaction energy; kJ/mol)
- CN1[C@@H]2C[C@@H]2[C@@]1(Br)/N=C(/N)O → Br.CN1/C(=N/C(N)=O)[C@H]2C[C@H]21: 30 ± 3, +5 ± 3
- C=N/C(=C/O)C(C)(C)Br → Br.C=NC(C=O)=C(C)C: 79 ± 3, +40 ± 3
- C=C(C)C(O)(Br)C/C=N\C → Br.C=C(C)C(=O)C/C=N\C: 117 ± 3, +33 ± 3
- CO[C@@H]1CON[C@]1(Cl)Br → Br.COC1CON=C1Cl: 121 ± 3, +20 ± 3
- CO[C@@H]1CO[C@]1(C)Br → Br.C=C1OCC1OC: 168 ± 2, +101 ± 2
- N[C@@](F)(CF)[C@H](O)Br → Br.NC(F)(C=O)CF: 171 ± 2, +69 ± 2
- CC(C)(F)Br → Br.C=C(C)F: 209 ± 2, +93 ± 2
- CC/C(C)=C(\C)Br → Br.C=C=C(C)CC: 256 ± 2, +134 ± 2
- BrC[C@@]1(Br)CO[C@@H]1Br → Br.BrCC1=COC1Br: 266 ± 9, +102 ± 2
- BrC[C@@]1(Br)CO[C@@H]1Br → Br.Br/C=C1\COC1Br: 270 ± 2, +89 ± 2